Easiest reactions found, calculated (gas phase, electronic energies; reactants and products apart)

# C=C=C=NCS.N#CO/C=C/N
* C=C/C(=N/CS)N/C=C/OC#N, Ea = 160 ± 4 kJ/mol, ΔE -189 ± 4 kJ/mol

* * *

# CC#CC(Br)CO
* C=O.CC=C=CBr, Ea = 213 ± 2 kJ/mol, ΔE 102 ± 2 kJ/mol
* CC(Br)=C=CCO, Ea = 223 ± 9 kJ/mol, ΔE 13 ± 2 kJ/mol
* Br.C=C=C=CCO, Ea = 240 ± 2 kJ/mol, ΔE 132 ± 2 kJ/mol
* CC#CC(O)CBr, Ea = 245 ± 2 kJ/mol, ΔE 1 ± 2 kJ/mol
* C=C(Br)C#CC.O, Ea = 294 ± 2 kJ/mol, ΔE 52 ± 2 kJ/mol
* C/C=C1/OCC1Br, Ea = 331 ± 2 kJ/mol, ΔE -12 ± 2 kJ/mol
* CC1=CC(Br)CO1, Ea = 334 ± 2 kJ/mol, ΔE -116 ± 2 kJ/mol
* C=O.CC#CCBr, Ea = 401 ± 2 kJ/mol, ΔE 92 ± 2 kJ/mol

* * *

# ClC12CN1NS2
* ClC1=[S+]N[N-]C1, Ea = 45 ± 2 kJ/mol, ΔE 26 ± 9 kJ/mol
* N=S1N2CC21Cl, Ea = 135 ± 9 kJ/mol, ΔE 27 ± 2 kJ/mol
* C=C(Cl)/N=[NH+]\[S-], Ea = 157 ± 9 kJ/mol, ΔE -91 ± 2 kJ/mol

* * *

# C=Nc1ccsn1
* C1=CC2=NCN2S1, Ea = 202 ± 2 kJ/mol, ΔE 169 ± 2 kJ/mol
* C=Nc1c[c-][sH+]n1, Ea = 359 ± 2 kJ/mol, ΔE 315 ± 2 kJ/mol
* C#N.[c-]1ccs[nH+]1, Ea = 365 ± 2 kJ/mol, ΔE 204 ± 2 kJ/mol